Calculated barriers (gas phase, no zero-point energy; relative to separate molecules; closed-shell steps only)

reactant: C#C[C@H](CC)[C@H](C)N
product: C=C=CCC.C=CN
barrier: 2.55 ± 0.02 eV

reactant: C#C[C@H](CC)[C@H](C)N
product: C=C.C=C=CC(C)N
barrier: 2.62 ± 0.03 eV

reactant: C#C[C@H](CC)[C@H](C)N
product: C=C1N[C@@H](C)[C@H]1CC
barrier: 3.20 ± 0.02 eV


reactant: CC1CC=C(N(C)C)O1
product: C[C@H]1C[C@H]1C(=O)N(C)C
barrier: 2.23 ± 0.09 eV

reactant: CC1CC=C(N(C)C)O1
product: CC/C=C\C(=O)N(C)C
barrier: 2.60 ± 0.03 eV

reactant: CC1CC=C(N(C)C)O1
product: C=CCCC(=O)N(C)C
barrier: 2.84 ± 0.03 eV

reactant: CC1CC=C(N(C)C)O1
product: CC1=[O+][C-](N(C)C)CC1
barrier: 2.96 ± 0.03 eV

reactant: CC1CC=C(N(C)C)O1
product: CN(C)[C@H]1O[C@@H]2C[C@H]1C2
barrier: 3.94 ± 0.09 eV


reactant: C[C@H]1CN=CC[C@H]1CCN
product: C/C=C\CCN.C=CN=C
barrier: 2.88 ± 0.03 eV

reactant: C[C@H]1CN=CC[C@H]1CCN
product: C=C[C@@H]1CC=NC[C@@H]1C.N
barrier: 3.20 ± 0.03 eV

reactant: C[C@H]1CN=CC[C@H]1CCN
product: C=CNCC(C)/C=C/CN
barrier: 3.23 ± 0.03 eV

reactant: C[C@H]1CN=CC[C@H]1CCN
product: C=C(C)C(CC=N)CCN
barrier: 3.47 ± 0.03 eV

reactant: C[C@H]1CN=CC[C@H]1CCN
product: C[C@H]1CCN/C=N\C[C@@H]1C
barrier: 3.97 ± 0.03 eV


reactant: C=C(N)COC(C)C
product: C=C(C)N.CC(C)=O
barrier: 2.22 ± 0.02 eV

reactant: C=C(N)COC(C)C
product: CC(=N)COC(C)C
barrier: 2.78 ± 0.02 eV

reactant: C=C(N)COC(C)C
product: C=C([NH3+])[CH-]OC(C)C
barrier: 3.43 ± 0.02 eV

reactant: C=C(N)COC(C)C
product: [CH-]=C([NH3+])COC(C)C
barrier: 3.45 ± 0.02 eV

reactant: C=C(N)COC(C)C
product: C=CC.CC(=N)CO
barrier: 3.51 ± 0.02 eV

reactant: C=C(N)COC(C)C
product: C=C=N.[CH2-][OH+]C(C)C
barrier: 4.58 ± 0.02 eV


reactant: C[C@@H]1[C@H](C)[Si@H](N)C[C@H]1C
product: CC[C@@H](C)[C@H](C)C[SiH]=N
barrier: 3.37 ± 0.03 eV

reactant: C[C@@H]1[C@H](C)[Si@H](N)C[C@H]1C
product: C=C[C@H](C)[C@H](C)[Si@@H](C)N
barrier: 3.76 ± 0.09 eV

reactant: C[C@@H]1[C@H](C)[Si@H](N)C[C@H]1C
product: C=C[C@H](C)[Si@H](N)CCC
barrier: 4.69 ± 0.03 eV


reactant: CC(C)CC(N)NO
product: CC(C)C/C=N/O.N
barrier: 2.41 ± 0.02 eV

reactant: CC(C)CC(N)NO
product: CC(C)CC(=N)N.O
barrier: 2.82 ± 0.02 eV


reactant: CCC(C)(N)C=C(C)C
product: C=C(C=C(C)C)CC.N
barrier: 3.14 ± 0.03 eV


reactant: CC1=C(C)OSN=C1
product: CC1=C(C)C1N=S=O
barrier: 2.89 ± 0.09 eV

reactant: CC1=C(C)OSN=C1
product: CC1=C(C)OSN[C]1
barrier: 3.56 ± 0.02 eV

reactant: CC1=C(C)OSN=C1
product: C=C(/C=[NH+]\[S-])C(C)=O
barrier: 4.94 ± 0.09 eV


reactant: C/C=C\CC(C)(O)ON
product: C=CCC.CC(=O)ON
barrier: 1.86 ± 0.03 eV

reactant: C/C=C\CC(C)(O)ON
product: C=C(O)ON.C=CCC
barrier: 2.90 ± 0.03 eV

reactant: C/C=C\CC(C)(O)ON
product: C[C@H]1CC[C@@](C)(ON)O1
barrier: 3.28 ± 0.03 eV


reactant: CC(C)=C(S)C#CNN
product: C=C(C)C(S)=C=CNN
barrier: 1.81 ± 0.03 eV

reactant: CC(C)=C(S)C#CNN
product: CC(C)=C1S/C1=C\NN
barrier: 2.27 ± 0.09 eV

reactant: CC(C)=C(S)C#CNN
product: CC(C)=C1S/C1=C/NN
barrier: 2.74 ± 0.03 eV


reactant: C#C[C@](C)(OC)[C@@](C)(N)O
product: C#CC(C)(OC)C(C)=O.N
barrier: 1.80 ± 0.03 eV

reactant: C#C[C@](C)(OC)[C@@](C)(N)O
product: C=C=C(C)OC.CC(N)=O
barrier: 1.93 ± 0.03 eV

reactant: C#C[C@](C)(OC)[C@@](C)(N)O
product: C=C=C(C)C(C)(N)O.C=O
barrier: 2.08 ± 0.03 eV

reactant: C#C[C@](C)(OC)[C@@](C)(N)O
product: C#CC(C)(OC)C(C)=N.O
barrier: 2.62 ± 0.03 eV

reactant: C#C[C@](C)(OC)[C@@](C)(N)O
product: C#CC(C)(OC)C(=C)N.O
barrier: 2.83 ± 0.03 eV


reactant: C=NN1C=C1.CC(=O)C1=CS1
product: C/C([O-])=C1\C2CN(N3C=C3)[S+]12
barrier: 0.35 ± 0.03 eV

reactant: C=NN1C=C1.CC(=O)C1=CS1
product: C/C([O-])=C1\SC1CN=[N+]1C=C1
barrier: 0.72 ± 0.09 eV

reactant: C=NN1C=C1.CC(=O)C1=CS1
product: C=N[C@](C)(O[C@@H]1C=N1)C1=CS1
barrier: 0.97 ± 0.03 eV